Isomers by computed energy, kJ/mol (gas phase, electronic energies; best shapes found; machine-learned potential, ±3 kJ/mol)

isomer,energy
N=C1NC(CO)=C/C1=C\F,0
N#CC(/C=C(\N)CO)=C/F,16
N#C/C(=C\C(=N)CO)CF,30
N#C/C(=C/C(=N)CO)CF,37
N#C[C-]1C=C(CO)[NH2+]C1F,135